Isomers, calculated energies in kJ/mol (electronic energies, gas phase; best shapes found; ±1.7 kJ/mol)

| isomer | energy |
|---|---|
| CC(=O)NCOC(=S)CC=O | 0 |
| CC(=O)NCO/C(S)=C/C=O | 29 |
| C=C(O)NCOC(=S)CC=O | 108 |

---

| isomer | energy |
|---|---|
| CC1=C2[C@H](CC1=O)C[C@H]2C | 0 |
| C=C(C)/C(=C\C)C(C)=C=O | 47 |
| CC(=C=O)C1=C(C)CC1C | 63 |
| C=C1C[C@H](C)[C@@]12C(=O)[C@@H]2C | 166 |